N#C/C=C\CO with 10 partners: lowest calculated barriers found (gas phase, electronic energies; relative to separate molecules; closed-shell steps only; machine-learned potential, ±0.6 kcal/mol)

| partner | products | barrier (kcal/mol) | reaction energy (kcal/mol) |
|---|---|---|---|
| methylenetrimethylphosphorane | CP(C)(C)(C)/C(C#N)=C/CO | 14 | -3 |
| 1,3-butadiene | N#C[C@H]1CC=CC[C@H]1CO | 22 | -45 |
| furan | OC/C=C\C1=N[C@H]2C=C[C@@H]1O2 | 34 | 12 |
| hydrogen bromide | N=C=CC(Br)CO | 36 | 4 |
| methanol | COC(CO)CC#N | 43 | -17 |
| dimethylamine | CN(C)C(C#N)CCO | 46 | -19 |
| ethanol | CCOC(=N)/C=C\CO | 52 | -13 |
| ammonia | N=C(N)/C=C\CO | 52 | -11 |
| hydrazine | N=C(/C=C\CO)NN | 54 | -16 |
| trimethylphosphine | CP(C)CC(CO)CC#N | 78 | -24 |